Easiest reactions found, calculated (gas phase, no zero-point energy; reactants and products apart; from a machine-learned potential)

C=COC(C)(C=N)/C=N/C

| product | barrier (kcal/mol) | reaction energy (kcal/mol) |
|---|---|---|
| C/N=C/C(C)=C/NCC=O | 34.3 ± 0.7 | -16.8 ± 0.7 |
| C/C(C=N)=C/N(C)CC=O | 36.8 ± 0.7 | -9.3 ± 0.7 |
| C/N=C/[C@]1(C)C=N[C@H](C)O1 | 51.1 ± 0.7 | -24.8 ± 0.7 |
| C/N=C/C(C)=C=N.CC=O | 51.3 ± 0.7 | 5.1 ± 0.7 |
| CC=O.CN=C=C(C)C=N | 54.4 ± 0.7 | 5.7 ± 0.7 |
| C=C(C=N)/C=N/C.C=CO | 60.8 ± 0.7 | 12.5 ± 0.7 |

C[SiH2]C(C)(O)C(C)C

| product | barrier (kcal/mol) | reaction energy (kcal/mol) |
|---|---|---|
| CC(C)C(C)(C)[SiH2]O | 54.1 ± 0.6 | -30.6 ± 0.6 |
| CC(C)[C@]1(C)O[Si@H]1C.[H][H] | 60.8 ± 0.6 | 17.1 ± 0.6 |
| C=C([SiH2]C)C(C)C.O | 62.4 ± 0.6 | 9.8 ± 0.6 |
| C[SiH2]C(C)=C(C)C.O | 65.5 ± 0.6 | 8.4 ± 0.6 |
| C/[SiH]=C(\C)C(C)C.O | 68.6 ± 0.6 | 29.4 ± 0.6 |
| C.C[SiH2]C(=O)C(C)C | 86.7 ± 0.6 | 9.0 ± 0.6 |
| CCC.C[SiH2]C(C)=O | 86.9 ± 0.6 | 12.2 ± 0.6 |

CCC(Cl)C1=C(C)CO1

| product | barrier (kcal/mol) | reaction energy (kcal/mol) |
|---|---|---|
| C=C(C)C(=O)C(Cl)CC | 29.5 ± 0.6 | -24.8 ± 0.6 |
| C/C=C/C1=C(C)CO1.Cl | 49.8 ± 0.6 | 14.9 ± 0.6 |
| CCC(Cl)=C=C(C)CO | 81.0 ± 0.7 | 0.9 ± 0.6 |

O=C(CCCl)OC(=O)CCCO

| product | barrier (kcal/mol) | reaction energy (kcal/mol) |
|---|---|---|
| O=C(CCCl)OC1(O)CCCO1 | 40.0 ± 0.9 | -5.3 ± 0.8 |
| O=C(O)CCCl.O=C=CCCO | 42.0 ± 0.8 | 25.8 ± 0.8 |
| O=C(CCCl)CCCO.O=C=O | 72.6 ± 0.8 | -8.0 ± 0.8 |
| O=C(CCCl)O/C(O)=C\CCO | 78.2 ± 0.8 | 17.5 ± 0.8 |
| O=C(CCCO)OCCCl.[C-]#[O+] | 95.3 ± 0.9 | 12.4 ± 0.8 |
| C=O.CCC(=O)OC(=O)CCCl | 97.5 ± 0.8 | 18.7 ± 0.8 |

C=C(OCC)SC

| product | barrier (kcal/mol) | reaction energy (kcal/mol) |
|---|---|---|
| C=C.CSC(C)=O | 41.8 ± 0.5 | -3.7 ± 0.5 |
| CCCC(=O)SC | 65.5 ± 0.5 | -29.6 ± 0.5 |
| CCOC(=S)CC | 74.3 ± 2.1 | -18.4 ± 0.5 |
| C#CSC.CCO | 77.8 ± 0.5 | 33.5 ± 0.5 |
| C=C=S.CCOC | 78.5 ± 0.5 | 27.6 ± 0.5 |

C=C[CH+]C(N)=O

| product | barrier (kcal/mol) | reaction energy (kcal/mol) |
|---|---|---|
| C=CC(N)C#[O+] | 19.4 ± 0.4 | 2.0 ± 0.4 |
| C=C[CH+]C(=N)O | 55.0 ± 0.4 | 14.4 ± 0.4 |
| C=CCNC#[O+] | 77.3 ± 0.4 | -7.7 ± 0.4 |

COC(=O)CC(=O)OC(=O)CCO

| product | barrier (kcal/mol) | reaction energy (kcal/mol) |
|---|---|---|
| COC(=O)C=C=O.O=C(O)CCO | 37.5 ± 0.5 | 17.9 ± 0.5 |
| COC(=O)CC(=O)O.O=C=CCO | 41.5 ± 0.5 | 26.3 ± 0.5 |
| COC(=O)CC(=O)O.O=C1CCO1 | 47.2 ± 0.5 | 10.0 ± 0.5 |
| C=CC(=O)OC(=O)CC(=O)OC.O | 61.6 ± 0.5 | 12.2 ± 0.5 |
| CO/C(O)=C/C(=O)OC(=O)CCO | 65.3 ± 0.6 | 9.7 ± 0.5 |
| COC(=O)CC(=O)O/C(O)=C/CO | 79.5 ± 0.5 | 18.0 ± 0.5 |
| C=O.COC(=O)CC(=O)OC(C)=O | 96.2 ± 0.5 | 19.7 ± 0.5 |

C=C/C(F)=C(/C)O

| product | barrier (kcal/mol) | reaction energy (kcal/mol) |
|---|---|---|
| C/C=C(/F)C(C)=O | 25.1 ± 0.5 | -10.9 ± 0.5 |
| C=C[C@]1(F)C[C@@H]1O | 76.0 ± 2.1 | 15.6 ± 0.5 |
| C.C=CC(F)=C=O | 92.6 ± 0.5 | 28.1 ± 0.5 |

CC1(C)ON2SC21

| product | barrier (kcal/mol) | reaction energy (kcal/mol) |
|---|---|---|
| CC1(C)OS2=NC21 | 21.2 ± 2.1 | -6.7 ± 0.5 |
| CC(C)([O-])C1N=[S+]1 | 25.6 ± 2.1 | 20.5 ± 2.1 |
| CC1(C)[CH-][S+]=NO1 | 38.2 ± 2.1 | 0.1 ± 0.5 |

C=C=CC#CF.N#CSC1CO1

| product | barrier (kcal/mol) | reaction energy (kcal/mol) |
|---|---|---|
| C=C1C=C=C(F)N=C1SC1CO1 | 22.2 ± 0.9 | -37.8 ± 2.2 |
| C=C1C=C=C(F)C(SC2CO2)=N1 | 26.9 ± 0.8 | -36.8 ± 0.9 |
| C#C[C@H](C#CF)/N=C/S[C@H]1CO1 | 42.7 ± 0.8 | 1.0 ± 0.8 |
| C=CC=C=C(F)[C@H]1O[C@@H]1SC#N | 55.8 ± 0.9 | -55.5 ± 0.8 |
| C=C1C=C=C(F)COC1SC#N | 63.2 ± 0.9 | -62.7 ± 0.8 |

CC(=O)N(N)P.NC(O)CCl

| product | barrier (kcal/mol) | reaction energy (kcal/mol) |
|---|---|---|
| C[C@](O)(O[C@@H](N)CCl)N(N)P | 40.6 ± 0.8 | 8.5 ± 0.8 |

C=C(S)SNC.CN1SC([O-])=C=[S+]1

| product | barrier (kcal/mol) | reaction energy (kcal/mol) |
|---|---|---|
| C=C(SNC)SC1SN(C)SC1=O | 6.5 ± 0.9 | -51.1 ± 0.9 |
| C=C(S)SN(C)C1SN(C)SC1=O | 18.7 ± 2.2 | -46.7 ± 0.9 |
| C=C(S)SNCC1SN(C)SC1=O | 20.6 ± 0.9 | -56.5 ± 0.9 |